Calculated reactions, lowest barriers found (gas phase, no zero-point energy; products apart; closed-shell steps only)

product, barrier, reaction energy (eV)

NC1=CN1S
NC1=NC1S	0.58 ± 0.02	-2.02 ± 0.02  ([1,3] shift of a group)
N=C1C=N1.S	0.62 ± 0.02	-0.58 ± 0.02  (loss of hydrogen sulfide)
NC1(S)C=N1	0.67 ± 0.02	-1.57 ± 0.02  ([1,3] shift of a group)
NC1=[N+]([S-])C1	1.10 ± 0.02	-0.92 ± 0.02  ([1,3] hydrogen shift)


C/N=N/CCOC
C=C/N=N/C.CO	2.80 ± 0.02	+0.59 ± 0.02  (loss of methanol)
CN/N=C/COC	2.86 ± 0.02	+0.01 ± 0.02  ([1,3] hydrogen shift)
C=NNCCOC	2.92 ± 0.02	+0.10 ± 0.02  ([1,3] hydrogen shift)
C=NN(C)COC	3.24 ± 0.09	+0.10 ± 0.02  ([1,3] shift of a group)
C=O.CC/N=N/C	3.87 ± 0.09	+0.34 ± 0.02  (loss of formaldehyde)


COC1=C(S)C(C)O1
C/C=C(\S)C(=O)OC	0.86 ± 0.03	-1.68 ± 0.02  (ring opening)
C/C=C(/S)C(=O)OC	1.07 ± 0.02	-1.49 ± 0.02  (ring opening)
CO[C@]12O[C@H](C)[C@H]1S2	1.70 ± 0.03	+0.15 ± 0.02
C[C@H]1OC(=O)[C@]1(C)S	2.12 ± 0.09	-1.74 ± 0.02  ([1,3] shift of a group)
CC=O.COC#CS	3.17 ± 0.02	+1.48 ± 0.02  (retro-[2+2] cycloaddition)